Reactions found by calculation (electronic energies, gas phase; relative to separate molecules; machine-learned potential, ±4 kJ/mol)

reactant: CP(C)[C:1](F)=[O:2].FC1[CH2:3]C(Cl)=[N:4]1
product: CP(C)[C@:1](F)([OH:2])[N:4]1C(Cl)=[CH:3][C@@H]1F
bonds: broken C3–H5; formed C1–N4, O2–H5
barrier: 185 kJ/mol
reaction energy: +41 kJ/mol

reactant: CP(C)[C:1](F)=[O:2].F[CH:3]1C[C:4](Cl)=N1
product: CP(C)[C@H:1](F)[O:2][C@@:4]1(Cl)C[C:3](F)=N1
bonds: broken C3–H5; formed C1–H5, O2–C4
barrier: 228 kJ/mol
reaction energy: +13 kJ/mol